Calculated reactions, lowest barriers found (gas phase, no zero-point energy; reactants and products apart; closed-shell steps only)

CCOC(F)(Cl)N(O)CCN
  CCCl.NCCN(O)C(=O)F   barrier 56.0 ± 0.8 kcal/mol, ΔE -7.0 ± 0.8 kcal/mol
  CCOC(F)(Cl)/N=C/CN.O   barrier 65.3 ± 0.8 kcal/mol, ΔE -22.4 ± 0.8 kcal/mol  (loss of water)
  C=CN(O)C(F)(Cl)OCC.N   barrier 70.4 ± 0.8 kcal/mol, ΔE 16.4 ± 0.8 kcal/mol  (loss of ammonia)

CC(C)[C@@H](C)[C@H](F)OC#CCl
  C/C(=C\F)C(C)C.O=C=CCl   barrier 37.3 ± 0.8 kcal/mol, ΔE -11.2 ± 0.8 kcal/mol
  CC(C)[C@@H](C)[C@H](F)C(Cl)=C=O   barrier 67.6 ± 2.1 kcal/mol, ΔE -34.9 ± 0.8 kcal/mol  ([1,3] shift of a group)

CC#CC(F)=C=N
  CC1=C2C(=N)C12F   barrier 48.4 ± 0.5 kcal/mol, ΔE 21.4 ± 0.5 kcal/mol
  CC=C=C(F)C#N   barrier 52.3 ± 0.5 kcal/mol, ΔE -25.4 ± 0.5 kcal/mol  ([1,5] hydrogen shift)
  C=C=C=C(F)[C]N   barrier 54.8 ± 0.5 kcal/mol, ΔE 25.5 ± 0.5 kcal/mol  ([1,6] hydrogen shift)
  CC#CC1(F)C=N1   barrier 61.0 ± 0.5 kcal/mol, ΔE 6.2 ± 0.5 kcal/mol
  C=C=C=C(F)C=N   barrier 65.7 ± 0.6 kcal/mol, ΔE -3.8 ± 0.5 kcal/mol  ([1,5] hydrogen shift)
  CC(F)=C=C=C=N   barrier 73.5 ± 0.5 kcal/mol, ΔE 0.9 ± 0.5 kcal/mol  ([1,3] shift of a group)

CO/C(OCO)=C(/C)CN
  C=O.COC(=O)C(C)CN   barrier 24.8 ± 0.7 kcal/mol, ΔE -13.7 ± 0.7 kcal/mol  (loss of formaldehyde)
  C=O.CO/C(O)=C(/C)CN   barrier 49.3 ± 0.7 kcal/mol, ΔE 16.0 ± 0.7 kcal/mol  (loss of formaldehyde)
  C/C(=C\OCO)CN.C=O   barrier 99.8 ± 0.7 kcal/mol, ΔE 14.9 ± 0.7 kcal/mol  (loss of formaldehyde)

C=C(C)C(O)C(C)=S
  C/C(S)=C/O.C=C=C   barrier 60.4 ± 0.6 kcal/mol, ΔE 38.6 ± 0.6 kcal/mol
  C[C@]12C[C@](C)(S1)[C@@H]2O   barrier 60.9 ± 2.1 kcal/mol, ΔE 15.4 ± 0.6 kcal/mol
  C=C(C)/C(O)=C(/C)S   barrier 62.3 ± 0.6 kcal/mol, ΔE 2.9 ± 0.6 kcal/mol  ([1,3] hydrogen shift)
  C=C1CS[C@@H](C)[C@@H]1O   barrier 62.9 ± 2.1 kcal/mol, ΔE -9.8 ± 0.6 kcal/mol
  C=C1SC[C@@H](C)[C@H]1O   barrier 64.7 ± 0.6 kcal/mol, ΔE -12.9 ± 0.6 kcal/mol
  C=C1SC[C@@H](C)[C@@H]1O   barrier 68.0 ± 0.6 kcal/mol, ΔE -13.1 ± 0.6 kcal/mol
  CC(=S)C1OC1(C)C   barrier 68.6 ± 0.6 kcal/mol, ΔE 8.8 ± 0.6 kcal/mol

CCC(P)COCF
  C=O.CCC(P)CF   barrier 77.4 ± 0.6 kcal/mol, ΔE 16.0 ± 0.6 kcal/mol  (loss of formaldehyde)
  CCC=P.COCF   barrier 82.6 ± 0.6 kcal/mol, ΔE 23.2 ± 0.6 kcal/mol
  CC.FCOCC=P   barrier 88.8 ± 2.1 kcal/mol, ΔE 22.8 ± 0.6 kcal/mol  (loss of ethane)
  CCC(P)C=O.CF   barrier 88.9 ± 0.6 kcal/mol, ΔE 9.4 ± 0.6 kcal/mol  (loss of fluoromethane)
  CCC(CO)PCF   barrier 92.5 ± 2.1 kcal/mol, ΔE -1.3 ± 0.6 kcal/mol
  CCC=P.[CH2-][OH+]CF   barrier 105.6 ± 0.6 kcal/mol, ΔE 112.6 ± 0.6 kcal/mol

CC#CPCN.NC(N)NC=S
  C/C(=C\C(=S)NC(N)N)PCN   barrier 74.9 ± 2.2 kcal/mol, ΔE -34.4 ± 0.8 kcal/mol

C=C1OC1=C=O.O=C1NCCN1
  C=C1O/C1=C(\O)OC1=NCCN1   barrier 2.6 ± 0.8 kcal/mol, ΔE -5.7 ± 0.9 kcal/mol  (addition)
  C=C1OC1C(=O)OC1=NCCN1   barrier 3.9 ± 0.8 kcal/mol, ΔE -34.1 ± 0.8 kcal/mol  (addition)
  O=C=C1CC2(NCCN2)OC1=O   barrier 32.1 ± 0.9 kcal/mol, ΔE -77.3 ± 0.8 kcal/mol
  O=C=C1OC1COC1=NCCN1   barrier 46.1 ± 0.9 kcal/mol, ΔE -6.7 ± 0.8 kcal/mol  (addition)